Computed reactions, easiest found (electronic energies, gas phase; relative to separate molecules; closed-shell steps only; ±0.8 kcal/mol)

product, barrier, reaction energy (kcal/mol)

Reactions of CSNC(C)N.ON1CC=C1Cl
CSNC(C)N/C(Cl)=C\CNO	55.9	-31.7